[1,5] shift of a group, calculated reaction energy and barrier (gas phase, electronic energies; closed-shell steps only)

reaction energy, barrier in kJ/mol
C#COC/N=C(\C=C)ON>>C#COC/C=C(\N=C)ON  38 ± 3  166 ± 3
C=CC=C=CN=C=NC>>C#C/C=C\CN=C=NC  8 ± 3  258 ± 3
CC(C)(N)/C=C/C=C/SN>>CC(C)(N)C(N)/C=C\C=S  -20 ± 3  278 ± 3
FC1C=CC1=S>>FSC1=CC=C1  219 ± 2  356 ± 2
C/C(C#N)=C/C(C)C>>C/C=C/C(C)=C=NC  132 ± 2  327 ± 9
CO/C=N\C(C)=C(\N)F>>C/C(=N/C=O)C(C)(N)F  -126 ± 3  216 ± 3
C/C(C=O)=N/SC(C)C>>C/C(=C/OC(C)C)N=S  106 ± 9  299 ± 9
COC1=NC=C=C1Cl>>COC1=C=C(Cl)C=N1  9 ± 9  328 ± 11
CCC(=N)/C(=N/C=N)SC>>CCC(=N)C(=S)/N=C\NC  -43 ± 3  274 ± 3
CC(=C=N)CSC=O>>CC(=C=[NH+]C=O)C[S-]  164 ± 2  187 ± 2
C=C1N=CNC1(C)O>>CC1(O)C/C1=N/C=N  187 ± 2  256 ± 2
CC(=S)/C(C)=C(\F)CCl>>C=C(F)/C(C)=C(/C)SCl  32 ± 3  220 ± 9